Computed reactant, transition state and product (electronic energies, gas phase; ±3 kJ/mol)

S=C=C=C=C1[C@H]2N[C@@H]12 → N=CC=C=C=C=C=S

Start (Å)
S -2.94 -0.78 4.20
C -2.09 -0.55 2.91
C -1.39 -0.36 1.86
C -0.69 -0.18 0.80
C 0.00 -0.01 -0.28
C 1.20 -0.36 -1.04
N 0.66 -0.04 -2.39
C 0.52 0.93 -1.27
H 2.21 -0.60 -0.76
H 1.46 0.28 -2.94
H 0.87 1.94 -1.22

Saddle point (Å), 80 kJ/mol above the start
S -3.32 -0.65 3.89
C -2.26 -0.51 2.75
C -1.38 -0.39 1.83
C -0.52 -0.31 0.89
C 0.39 -0.09 -0.02
C 1.58 -0.22 -0.68
N 0.43 0.06 -2.38
C 0.70 0.81 -1.23
H 2.45 -0.81 -0.87
H 0.96 0.48 -3.15
H 0.79 1.88 -1.15

Product (Å), -214 kJ/mol from the start
S -2.54 -0.46 4.86
C -1.76 -0.45 3.50
C -1.12 -0.44 2.40
C -0.47 -0.43 1.29
C 0.18 -0.43 0.20
C 0.85 -0.42 -0.95
N 1.35 0.60 -3.02
C 0.68 0.65 -1.93
H 1.55 -1.20 -1.20
H 1.14 1.41 -3.60
H -0.03 1.44 -1.68

Changing bonds at start, saddle and product (Å; atoms numbered as listed): C5–C8 1.46, 1.54, 2.44; C6–N7 1.49, 2.07, 2.36